Isomers by computed energy, kcal/mol (gas phase, no zero-point energy; best shapes found)

C=CC(CO)N=N  0.0
C[C@H]1OC[C@H]1N=N  10.6 ± 0.5
OC[C@H]1[C@@H]2CNN12  21.7 ± 0.5

---

CN[C@@H](COC=O)[C@@H](O)[SiH3]  0.0
CN[C@@H](CO)[C@H]([SiH3])OC=O  0.6 ± 0.7
CN[C@H]1CO[C@@H](O)O[C@H]1[SiH3]  2.3 ± 0.7
C/N=C/COC(O)OC[SiH3]  18.4 ± 0.7

---

C=N[C@H]1[C@@H](C)C(=O)C1(C)C  0.0
C=CC(=O)C(C)(C)CN=C  1.6 ± 0.7
[C-]#[N+]CC(C)(C)C(O)C=C  8.4 ± 0.7
C=C=C1OCNCC1(C)C  15.6 ± 0.7
[CH]NCC(C)(C)C(=O)C=C  35.4 ± 0.7
CC1(C)CN2CC=C1OC2  38.6 ± 0.7
C=C1C(=O)C(C)(C)C[NH+]1[CH2-]  51.6 ± 0.7

---

S=C=CCCl  0.0
C=C1SC1Cl  6.8 ± 0.4
SC=C=CCl  14.2 ± 0.4
ClCC1=CS1  28.8 ± 0.4

---

P=CC1=C(Br)CC1Cl  0.0
P/C=C1\C(Br)=CC1Cl  6.6 ± 0.6
PC=C=C(Br)/C=C/Cl  11.3 ± 0.6
PCC1=C(Br)C=C1Cl  39.9 ± 0.6
PC(Cl)C1=C(Br)C=C1  42.5 ± 0.6

---

CCC(=S)/N=C\N  0.0
CCC(=S)NC=N  1.7 ± 0.5
CCC1=NCNS1  7.6 ± 0.5
CC/C(S)=N/C=N  10.3 ± 0.5
CCC1=S=NCN1  39.1 ± 0.5
CCC1=[NH+][CH-]NS1  56.1 ± 0.5